Calculated reactions (electronic energies, gas phase; relative to separate molecules; closed-shell steps only; from a machine-learned potential)

# CC1(N)C/C1=C1\CSSS1
* C=C(C(C)=[NH2+])C(=S)CS[S-], activation energy 20.8 ± 0.7 kcal/mol
* C=C1C(CS[S-])=[S+]C1(C)N, activation energy 21.9 ± 0.7 kcal/mol
* CC(=N)C/C=C1\CSSS1, activation energy 59.4 ± 2.1 kcal/mol
* CC1(N)C/C1=C(\C=S)SS, activation energy 63.6 ± 2.1 kcal/mol

* * *

# C=C(NC)SC.NC(=S)C(N)N
* C=C(SC)N(C)C([NH3+])([S-])C(N)N, activation energy 57.3 ± 0.8 kcal/mol

* * *

# C=C(F)/C=C\PC
* C/P=C/C=C(\C)F, activation energy 24.8 ± 0.5 kcal/mol
* C=CC(=C)F.C=P, activation energy 74.8 ± 2.1 kcal/mol

* * *

# CC(O)(S)CCO
* CC(=S)CCO.O, activation energy 34.6 ± 0.5 kcal/mol
* CC(=O)CCO.S, activation energy 48.0 ± 0.5 kcal/mol
* C=C(O)CCO.S, activation energy 59.8 ± 0.5 kcal/mol
* C/C(O)=C/CO.S, activation energy 62.0 ± 0.5 kcal/mol
* C=C(S)CCO.O, activation energy 72.7 ± 0.5 kcal/mol
* CC(O)=S.CCO, activation energy 75.2 ± 0.5 kcal/mol
* CC(O)(CO)CS, activation energy 90.0 ± 0.5 kcal/mol